Substituent effects on [R]CN=C=S with formic acid, calculated (gas phase, electronic energies; relative to separate molecules; lowest routes found; from a machine-learned potential, ±2 kJ/mol)

R = methyl: CCN=C=S.O=CO → CC/N=C(\O)SC=O

| R | barrier (kJ/mol) | reaction energy (kJ/mol) |
|---|---|---|
| fluoromethyl | 194 | 22 |
| H | 213 | 30 |
| methyl | 215 | 32 |
| amino | 217 | 11 |
| difluoromethyl | 219 | 24 |